Addition: 17 computed examples (gas phase, electronic energies; relative to separate molecules; closed-shell steps only)

reaction energy, barrier in kJ/mol
- CC1=CSCC1.N=C1CSC1 → C[C@@H]1CCS[C@H]1N=C1CSC1: -76 ± 3, 218 ± 3
- CC/C(Cl)=N/C.NN1CC1=O → C=N[C@@](Cl)(CC)[C@@]1(O)CN1N: -68 ± 3, 159 ± 3
- S=C=C1C=NC1.[SiH3][C@]12C[C@H]1C2 → S=C=C1CN[C@@H]1[SiH2][C@]12C[C@H]1C2: -100 ± 3, 200 ± 9
- C#CC(=C)Br.FC1=NCNC1 → C#CC(Br)CN1CNC=C1F: -17 ± 3, 197 ± 3
- C=C1[C@@H](C)[C@@H]1Cl.N=C(O)C(=N)F → C[C@H]1[C@H](Cl)[C@@]1(C)NC(=O)C(=N)F: -190 ± 4, 140 ± 4
- CC1CN=NS1.NCC(=O)C=S → CC1C=NN(SCC(=O)CN)S1: -43 ± 4, 116 ± 4
- C=C(PC)SC.CCC(=N)S → CCC(N)(S)C/C(=P/C)SC: -66 ± 3, 106 ± 3
- C=C=C(F)CC.O=C(Cl)/N=C\Cl → C=C=C(F)[C@@H](C)[C@@H](Cl)/N=C(\O)Cl: -50 ± 4, 229 ± 4
- CC(=N)SP.COCN=C=O → COC/N=C(/O)PSC(C)=N: -21 ± 3, 250 ± 3
- CN(S)C(N)=S.FC=C=NCCl → CN(S)C(=N)SN(/C=C/F)CCl: -42 ± 4, 192 ± 4
- C=NC#CC=O.C[C@@]1(O)N[C@H]1S → C=N/C(=C\C=O)O[C@]1(C)N[C@H]1S: -165 ± 4, 182 ± 4
- C/C=N/C=C/O.O=C=C1C2CN12 → C[C@@H](/N=C/CO)[C@@]12CN1C2=C=O: -85 ± 4, 302 ± 4
- CC#CC1=NC1.CN(O)C(=O)O → C=C=C(C1=NC1)C(O)(O)N(C)O: 24 ± 4, 196 ± 4
- C[SiH2]C#N.NN/C(F)=C/S → C[SiH2]/C=N/C(F)(C=S)NN: 26 ± 3, 158 ± 3
- N=CCO[C-]1C2O[S+]12.PC1=CCC=C1 → PC1=CCCC1N/C=C/O[C-]1C2O[S+]12: -54 ± 4, 158 ± 4
- CC/C=C(/N)S.CCC(=C=O)N1NS1 → CC/C=C(\S)N/C(O)=C(\CC)N1NS1: -94 ± 4, 100 ± 4
- C=NCC(=N)F.N#CC1SC1=O → N=C(F)/C=N/CC(=N)C1SC1=O: -66 ± 4, 137 ± 4